Addition, calculated reaction energy and barrier (gas phase, no zero-point energy; relative to separate molecules; closed-shell steps only; from a machine-learned potential)

reaction energy, barrier in kcal/mol
N#CCCN=C=O.[SiH4] → N#CCC/N=C\O[SiH3]: -27.7 ± 0.6, 40.3 ± 0.6
O=C=NCCC(=O)O.P → O=C(O)CC/N=C/OP: -5.7 ± 0.6, 64.9 ± 0.6
CC(=O)NCN=C=O.CNC → CC(=O)NC/N=C(/O)N(C)C: -7.0 ± 0.8, 30.2 ± 0.8
O=C=NCCCl.[SiH4] → O=CN([SiH3])CCCl: -32.4 ± 0.5, 32.0 ± 0.5
CC(=O)CCN=C=O.CC(=O)O → CC(=O)CC/N=C(/O)OC(C)=O: +4.4 ± 0.8, 18.9 ± 0.8
C=CO.CN=C=O → C=NC(=O)C(C)O: -10.3 ± 0.5, 39.7 ± 0.5
CSCN=C=O.O=CO → CSCNC(=O)OC=O: -14.2 ± 0.6, 10.6 ± 0.6
CC(=O)CCN=C=O.[SiH4] → CC(CCN=C=O)O[SiH3]: -37.9 ± 0.6, 36.8 ± 0.6
CC(C)CN=C=O.[SiH4] → CC(C)C/N=C\O[SiH3]: -25.1 ± 0.6, 42.1 ± 0.6
Nc1ccccc1.O=C=NCc1cccs1 → N=C1C=CC=C[C@H]1[C@]1(CN=C=O)CC=CS1: +21.9 ± 1.1, 49.8 ± 1.1
C=CCN=C=O.F → CC(F)CN=C=O: -17.6 ± 0.5, 44.1 ± 0.5
C=C(C)CN=C=O.NO → CC(CN=C=O)CON: -15.4 ± 0.6, 58.4 ± 0.6
C#[N+][O-].CN=C=O → [C-]#[N+]O/C(O)=N\C: +20.1 ± 0.5, 42.9 ± 0.5